Calculated barriers (gas phase, electronic energies; relative to separate molecules)

O=[N+]([O-])C1CO1.S
1. O=CCS.O=NO; activation energy 121 ± 2 kJ/mol
2. [O-][N+](O)(S)C1CO1; activation energy 178 ± 2 kJ/mol
COCC1CO1.S
1. COCC(O)CS; activation energy 197 ± 2 kJ/mol
2. COCC(S)CO; activation energy 198 ± 2 kJ/mol
3. CO.SCC1CO1; activation energy 277 ± 2 kJ/mol
BO.FC(F)(F)OC1CO1
1. CC(OBO)OC(F)(F)F; activation energy 159 ± 3 kJ/mol
2. C1CO1.OBOC(F)(F)F; activation energy 183 ± 3 kJ/mol
3. BOCC(O)OC(F)(F)F; activation energy 203 ± 3 kJ/mol
BO.Nc1ccc(C2CO2)cc1
1. NC1=CCC([C@@H]2CO2)=C[C@H]1BO; activation energy 174 ± 4 kJ/mol
2. NC1=CCC([C@@H]2CO2)=C[C@@H]1BO; activation energy 180 ± 4 kJ/mol
3. NC1=C[C@@H](BO)C([C@H]2CO2)=CC1; activation energy 199 ± 4 kJ/mol
4. N[C@]1(BO)C=C[C@H]([C@@H]2CO2)C=C1; activation energy 205 ± 4 kJ/mol
5. BO[C@@H]1C=C([C@@H]2CO2)C=C[C@H]1N; activation energy 307 ± 4 kJ/mol
BO.FC(F)(F)c1ccc(C2CO2)cc1
1. OBOCCc1ccc(C(F)(F)F)cc1; activation energy 131 ± 4 kJ/mol
2. CC(OBO)c1ccc(C(F)(F)F)cc1; activation energy 174 ± 5 kJ/mol
3. O[BH2-]C/[O+]=C/c1ccc(C(F)(F)F)cc1; activation energy 187 ± 4 kJ/mol
4. OB[C@@H]1C=C([C@@H]2CO2)CC=C1C(F)(F)F; activation energy 190 ± 4 kJ/mol
5. OB[C@]1(C(F)(F)F)C=C[C@@H]([C@@H]2CO2)C=C1; activation energy 192 ± 4 kJ/mol
6. OB[C@]1([C@@H]2CO2)C=C[C@@H](C(F)(F)F)C=C1; activation energy 202 ± 4 kJ/mol
7. BO[C@@H]1CC([C@@H]2CO2)=CC=C1C(F)(F)F; activation energy 277 ± 4 kJ/mol
BO.CSC1CO1
1. CSCCOBO; activation energy 88 ± 2 kJ/mol
2. CSC(C)OBO; activation energy 178 ± 2 kJ/mol
3. OBCSC1CO1.[H][H]; activation energy 190 ± 2 kJ/mol
4. COC(BO)SC; activation energy 196 ± 2 kJ/mol
5. C.OBSC1CO1; activation energy 280 ± 2 kJ/mol
BO.C1CO1
1. BOCCO; activation energy 127 ± 2 kJ/mol
2. CCOBO; activation energy 163 ± 2 kJ/mol
3. OBC1CO1.[H][H]; activation energy 185 ± 2 kJ/mol
4. B=O.CCO; activation energy 218 ± 2 kJ/mol
BO.c1csc(C2CO2)c1
1. OBOCCc1cccs1; activation energy 114 ± 3 kJ/mol
2. OB[C@@]1([C@@H]2CO2)CC=CS1; activation energy 126 ± 3 kJ/mol
3. [BH2-]1OC(c2cccs2)C[OH+]1; activation energy 140 ± 3 kJ/mol
4. OB[C@@H]1C=C[C@@H]([C@@H]2CO2)S1; activation energy 170 ± 3 kJ/mol
5. OB[C@@]1([C@@H]2CO2)C=CCS1; activation energy 176 ± 3 kJ/mol
6. BO[C@@H]1C=C([C@@H]2CO2)SC1; activation energy 228 ± 3 kJ/mol